Addition, calculated barrier (gas phase, electronic energies; relative to separate molecules; closed-shell steps only; ±0.8 kcal/mol)

barrier in kcal/mol
C=C1PC1=N.O=CC1COC1>>N=C1P=C1COCC1COC1  29
Br.Nc1ccc(-c2ccccc2)cc1>>NC1=C[C@@H](Br)[C@H](c2ccccc2)C=C1  30
CN=C1COC1.FCC(=S)Cl>>CN(SC(Cl)CF)C1=COC1  31
BrC1=C[C@@H]2C[C@H]12.NC=O>>N=CO[C@@H]1[C@@H](Br)[C@H]2C[C@H]21  32
FC1=C(S)CO1.N#CCN1OS1>>F[C@@]1(N=C=CN2OS2)OC[C@H]1S  37
B.C#CCc1ccccc1>>BC1C=CCC=C1CC#C  38
B.c1ccccc1>>BC1C=CCC=C1  38
Br.Clc1ccccc1>>ClC1(Br)C=CCC=C1  40
Br.CC(C)c1ccccc1>>CC(C)C1=CCC(Br)C=C1  42
CP(C)c1ccccc1.[N-]=[N+]=N>>CP(C)C1=CCC(N=[N+]=[N-])C=C1  43
C=CO.CCc1ccccc1>>CCC1=CC=CCC1CC=O  45
BO.c1ccccc1>>[OH2+][BH2-]c1ccccc1  46
BO.FC(F)(F)c1ccccc1>>OB[C@H]1C=C[C@H](C(F)(F)F)C=C1  48
CC(=O)Oc1ccccc1.[SiH4]>>CC(=O)OC1=CC([SiH3])C=CC1  49
Cl.O=Cc1ccccc1>>O=CC1=CC=CC(Cl)C1  52
C#N.FC(F)(F)c1ccccc1>>N#CC1C=CCC=C1C(F)(F)F  56
CC(=O)Cc1ccccc1.S>>CC(=O)CC1=CC=CCC1S  60
C=[N+]=[N-].c1ccccc1>>C#[N+][N-]C1C=CC=CC1  60
CBC.Cc1ccccc1>>CBCC1C=CCC=C1C  63
CO.O=C(O)c1ccccc1>>COC1C=C(C(=O)O)C=CC1  69
Oc1ccccc1.[SiH4]>>O[C@@H]1C=CC=C[C@H]1[SiH3]  71
C=C/C=C/OC.c1ccccc1>>COC/C=C/Cc1ccccc1  76
C/C=N/SC.COC(Br)ON>>CO[C@@](Br)(ON)[C@H](C)NSC  85
C#N.CC(=O)Oc1ccccc1>>CC(=O)OC1=CC=C=CC1C=N  104
C=[N+]=[N-].c1ccccc1>>[CH][N+](=[N-])C1C=CC=CC1  107